Computed reactant, transition state and product (gas phase, electronic energies; from a machine-learned potential, ±4 kJ/mol)

O=C(COc1ccccc1)OC(=O)C[N+](=O)[O-] → O=C(/C=[N+](/[O-])O)OC(=O)COc1ccccc1 ([1,3] hydrogen shift)

26
reactant, positions in Å
C -0.093 -0.931 1.202
C 0.960 -0.080 1.869
O 1.251 -0.168 3.017
O 1.616 0.735 0.963
C 2.224 1.883 1.414
O 1.935 2.483 2.393
C 3.275 2.269 0.399
O -0.538 -0.321 0.022
C -1.506 -0.985 -0.684
C -2.055 -2.204 -0.303
C -3.040 -2.783 -1.105
C -3.470 -2.160 -2.266
C -2.908 -0.938 -2.635
C -1.931 -0.350 -1.850
N 3.909 3.544 0.822
O 3.394 4.574 0.421
O 4.882 3.458 1.550
H 0.356 -1.910 1.006
H -0.897 -1.062 1.929
H 2.816 2.423 -0.572
H 4.047 1.507 0.354
H -1.741 -2.708 0.597
H -3.469 -3.729 -0.808
H -4.233 -2.616 -2.878
H -3.234 -0.441 -3.538
H -1.485 0.597 -2.117

26
transition state, 240 kJ/mol above the reactant
C -0.111 -0.888 1.066
C 0.984 -0.042 1.673
O 1.502 -0.315 2.714
O 1.345 1.001 0.876
C 2.118 2.015 1.442
O 1.857 2.529 2.487
C 3.236 2.298 0.548
O -0.610 -0.302 -0.104
C -1.566 -1.003 -0.784
C -2.085 -2.225 -0.372
C -3.057 -2.849 -1.157
C -3.507 -2.265 -2.330
C -2.980 -1.036 -2.728
C -2.016 -0.406 -1.961
N 3.893 3.547 0.942
O 3.716 4.672 0.618
O 4.824 3.167 1.770
H 0.318 -1.875 0.874
H -0.885 -0.998 1.831
H 3.025 2.256 -0.512
H 4.450 2.080 1.429
H -1.754 -2.700 0.538
H -3.458 -3.800 -0.836
H -4.259 -2.756 -2.930
H -3.324 -0.569 -3.639
H -1.595 0.547 -2.252

26
product, 21 kJ/mol relative to the reactant
C 0.192 -1.124 0.811
C 1.379 -0.354 1.333
O 2.156 -0.804 2.114
O 1.469 0.908 0.792
C 2.228 1.844 1.449
O 2.228 1.948 2.660
C 2.922 2.680 0.520
O -0.375 -0.486 -0.299
C -1.453 -1.105 -0.872
C -2.025 -2.281 -0.399
C -3.122 -2.820 -1.071
C -3.643 -2.201 -2.195
C -3.060 -1.021 -2.657
C -1.971 -0.472 -2.002
N 3.653 3.714 0.944
O 4.263 4.479 0.227
O 3.750 3.962 2.281
H 0.546 -2.129 0.570
H -0.517 -1.202 1.642
H 2.891 2.538 -0.543
H 3.206 3.248 2.715
H -1.638 -2.785 0.473
H -3.563 -3.735 -0.701
H -4.491 -2.628 -2.709
H -3.456 -0.528 -3.534
H -1.506 0.441 -2.345

Changing bonds at start, saddle and product (Å; atoms numbered as listed): C7–H21 1.09, 1.52, 2.28; O17–H21 2.44, 1.20, 1.00


CC1CC(C)(C)P1 → C=CCC(C)(C)P

20
reactant, positions in Å
C -0.442 -2.732 -0.401
C 0.021 -1.408 0.169
C -0.922 -0.201 -0.008
C 0.161 0.896 -0.146
C 0.544 1.472 1.209
C -0.163 2.001 -1.133
P 1.344 -0.445 -0.757
H -1.341 -3.079 0.112
H 0.323 -3.501 -0.296
H -0.676 -2.634 -1.460
H 0.302 -1.515 1.216
H -1.468 -0.304 -0.950
H -1.650 -0.039 0.790
H -0.264 2.105 1.586
H 0.732 0.689 1.942
H 1.443 2.085 1.133
H -0.412 1.595 -2.113
H 0.681 2.681 -1.252
H -1.016 2.585 -0.778
H 2.363 -0.365 0.223

20
transition state, 231 kJ/mol above the reactant
C -0.599 -2.610 -0.376
C -0.799 -1.544 0.621
C -0.978 -0.171 0.125
C 0.342 0.679 -0.102
C 0.906 1.031 1.279
C -0.075 1.958 -0.828
P 1.645 -0.265 -1.037
H -1.444 -2.676 -1.068
H -0.415 -3.590 0.057
H 0.270 -2.339 -1.015
H -0.567 -1.718 1.664
H -1.517 -0.192 -0.825
H -1.567 0.427 0.826
H 0.159 1.596 1.843
H 1.164 0.138 1.847
H 1.803 1.645 1.194
H -0.467 1.733 -1.820
H 0.770 2.637 -0.940
H -0.855 2.473 -0.263
H 1.785 0.670 -2.094

20
product, 31 kJ/mol relative to the reactant
C -1.050 -2.628 -0.069
C -0.898 -1.467 0.567
C -0.978 -0.127 -0.093
C 0.339 0.673 -0.141
C 0.955 0.795 1.254
C 0.035 2.073 -0.676
P 1.633 -0.065 -1.266
H -1.241 -2.660 -1.135
H -0.986 -3.571 0.453
H 1.545 -1.402 -0.817
H -0.709 -1.477 1.635
H -1.359 -0.244 -1.110
H -1.704 0.487 0.454
H 0.234 1.242 1.941
H 1.248 -0.175 1.657
H 1.841 1.431 1.231
H -0.426 2.029 -1.664
H 0.943 2.672 -0.750
H -0.655 2.585 -0.002
H 0.794 -0.291 -2.382

Changing bonds at start, saddle and product (Å; atoms numbered as listed): C1–H10 1.09, 1.11, 2.97; C2–P7 1.88, 3.22, 3.42; P7–H10 3.06, 2.49, 1.41


CCC#[N+]COC → C=O.C=[N+]=CCC (loss of formaldehyde)

17
reactant, positions in Å
C -0.430 -1.631 -1.339
C -0.063 -0.669 -0.313
N 0.207 0.070 0.520
C -0.992 -2.918 -0.723
H -1.158 -1.138 -1.985
H 0.467 -1.820 -1.928
H -0.252 -3.408 -0.097
H -1.260 -3.590 -1.533
H -1.882 -2.714 -0.135
C 0.642 1.076 1.560
O 1.386 2.045 0.993
C 0.629 3.034 0.283
H 1.240 0.500 2.258
H -0.294 1.412 2.006
H -0.155 3.436 0.923
H 1.329 3.817 0.018
H 0.198 2.607 -0.623

17
transition state, 128 kJ/mol above the reactant
C -0.405 -0.907 -1.368
C 0.093 -0.059 -0.250
N 0.296 -0.300 0.944
C -1.017 -2.212 -0.879
H -1.116 -0.312 -1.942
H 0.449 -1.080 -2.029
H -0.299 -2.791 -0.305
H -1.333 -2.800 -1.737
H -1.886 -2.020 -0.253
C 0.707 0.682 1.900
O 1.292 1.800 1.179
C 0.559 2.321 0.261
H 1.502 0.307 2.532
H -0.155 1.017 2.474
H -0.503 2.474 0.437
H 1.091 2.922 -0.468
H 0.336 1.065 -0.610

17
product, 46 kJ/mol relative to the reactant
C -0.426 -1.862 -1.604
C -0.067 -0.460 -1.257
N -0.028 -0.029 -0.081
C -0.737 -2.752 -0.416
H -1.269 -1.791 -2.296
H 0.405 -2.248 -2.200
H 0.123 -2.848 0.245
H -1.000 -3.747 -0.766
H -1.579 -2.369 0.158
C 0.010 0.417 1.085
O 0.679 2.943 1.289
C 0.991 4.099 1.476
H 0.934 0.366 1.645
H -0.880 0.854 1.519
H 0.255 4.842 1.801
H 2.022 4.441 1.326
H 0.179 0.255 -2.037

Changing bonds at start, saddle and product (Å; atoms numbered as listed): C10–O11 1.35, 1.45, 2.62; C12–H17 1.09, 1.54, 5.27; C2–H17 3.30, 1.21, 1.09